Calculated reaction energies (electronic energies, gas phase; reactants and products apart; ±0.8 kcal/mol)

CC(C(Cl)=[S:3])=[S:2].OCC(O)(Cl)[OH:1]>>C/C(=C(\Cl)[S:3][O:1]C(O)(Cl)CO)[SH:2]
broken O1–H4; formed O1–S3, H4–S2
ΔE 0.6 kcal/mol

CC(=S)[C:2](=S)[Cl:3].OCC(O)(Cl)[OH:1]>>CC(=S)[C:2](=S)[O:1]C(O)(Cl)CO.[ClH:3]
broken O1–H4, C2–Cl3; formed O1–C2, H4–Cl3
ΔE 0.6 kcal/mol

CC(=S)[C:2](Cl)=[S:3].OCC(O)(Cl)[OH:1]>>CC(=S)[C@:2](Cl)([O:1][C@@](O)(Cl)CO)[SH:3]
broken O1–H4; formed O1–C2, H4–S3
ΔE -0.9 kcal/mol

CC(C(Cl)=[S:3])=[S:2].OC(O)(Cl)C[OH:1]>>C/C(=C(/Cl)[S:3][O:1]CC(O)(O)Cl)[SH:2]
broken O1–H4; formed O1–S3, H4–S2
ΔE -2.1 kcal/mol

---

CC(F)(F)[C:1]#[N:2].CCC(=[CH2:3])[SH:4]>>CCC([CH2:3][C:1](C(C)(F)F)=[NH:2])=[S:4]
broken S4–H5; formed C1–C3, N2–H5
ΔE -19.4 kcal/mol

CC(F)(F)[C:1]#[N:2].C[CH2:4]C(S)=[CH2:3]>>CC(F)(F)[C:1](=[NH:2])[CH2:3]/C(S)=[CH:4]\C
broken C4–H5; formed C1–C3, N2–H5
ΔE -17.6 kcal/mol

C=C(CC)[SH:3].CC(F)(F)[C:1]#[N:2]>>C=C(CC)[S:3][C:1](C(C)(F)F)=[NH:2]
broken S3–H4; formed C1–S3, N2–H4
ΔE -16.1 kcal/mol

CC[C:3](S)=[CH2:2].N#CC(F)(F)[CH3:1]>>CC[CH:3](S)[CH2:2][CH2:1]C(F)(F)C#N
broken C1–H4; formed C1–C2, H4–C3
ΔE -21.1 kcal/mol

---

C/C(Cl)=C(\[SH:1])[N:2](C)BO>>C/C(Cl)=C(\[S-:1])[NH+:2](C)BO
broken S1–H3; formed N2–H3
ΔE 19.0 kcal/mol

C/C(Cl)=[C:1](/N(C)[BH:3]O)[SH:2]>>CC(Cl)=[C:1]=[N+](C)[BH-:3](O)[SH:2]
broken C1–S2; formed S2–B3
ΔE 34.2 kcal/mol

CN(BO)/C(=[C:1](/C)Cl)[SH:2]>>CN(BO)C([CH:1](C)Cl)=[S:2]
broken S2–H3; formed C1–H3
ΔE -11.1 kcal/mol

C/[C:1](Cl)=C(\S)[N:2](C)[BH:3][OH:4]>>C[CH:1](Cl)/C(S)=[N:2]\C.[BH:3]=[O:4]
broken N2–B3, O4–H5; formed C1–H5
ΔE 34.7 kcal/mol

CN(BO)/C(=C(\Cl)[CH3:1])[SH:2]>>CN(BO)C(C(Cl)=[CH2:1])=[S:2].[H:3][H:4]
broken C1–H3, S2–H4; formed H3–H4
ΔE 26.4 kcal/mol